[R]C=C=O with phosphaethene (addition): calculated barriers for 7 substituents R (gas phase, electronic energies; relative to separate molecules; lowest routes found; machine-learned potential, ±0.5 kcal/mol)

R = 2-furyl: C=P.O=C=Cc1ccco1 → C=PC(=O)Cc1ccco1

barrier relative to R = H, reaction energy (kcal/mol)
methylthio: -10.9, -29.0
aminomethyl: -8.7, -29.8
2-oxopropyl: -8.2, -30.1
methyl: -7.3, -29.5
methoxymethyl: -3.6, -28.2
2-furyl: -2.3, -26.6
H: 0.0, -27.8
(R = H: 42.9 kcal/mol)